Lowest calculated barriers found (gas phase, electronic energies; relative to separate molecules; closed-shell steps only; from a machine-learned potential, ±0.8 kcal/mol)

{"reactant": "CC#CC(C)=S.FCC1(Br)CO1", "reactions_kcal_mol": [{"product": "CC(S)=C=C(C)[C@H]1O[C@]1(Br)CF", "barrier": 57.4, "reaction_energy": -23.1, "type": "addition"}, {"product": "CC(S)=C=C(C)[C@H](F)[C@@]1(Br)CO1", "barrier": 59.1, "reaction_energy": -22.7, "type": "addition"}]}